Calculated reactions, lowest barriers found (gas phase, electronic energies; reactants and products apart; closed-shell steps only; machine-learned potential)

From CCCCOC=S
1. C=CCC.O=CS; barrier 2.07 ± 0.02 eV; energy change +0.67 ± 0.02 eV
2. C[C@@H]1CCO[C@@H]1S; barrier 3.05 ± 0.02 eV; energy change -0.18 ± 0.02 eV
3. C=S.CCCC=O; barrier 3.17 ± 0.02 eV; energy change +1.00 ± 0.02 eV
4. OCCCCC=S; barrier 3.79 ± 0.02 eV; energy change +0.34 ± 0.02 eV

* * *

From CC(N)(Cl)C#N.O=C(Cl)SS
1. CC(N)(Cl)C(=N)S(=S)C(=O)Cl; barrier 0.96 ± 0.03 eV; energy change +0.61 ± 0.03 eV  (addition)
2. CC(Cl)(C#N)NC(=O)SS.Cl; barrier 1.11 ± 0.03 eV; energy change -0.25 ± 0.03 eV
3. CC(Cl)(C#N)NC(=O)Cl.SS; barrier 1.95 ± 0.03 eV; energy change -0.01 ± 0.03 eV
4. N#C[C@@](N)(Cl)C[C@](O)(Cl)SS; barrier 3.84 ± 0.03 eV; energy change 0.00 ± 0.03 eV  (addition)

* * *

From COC(=O)CC(=O)C(O)c1ccc(C#N)cc1
1. COC(=O)CC(=O)C=O.N#Cc1ccccc1; barrier 4.29 ± 0.05 eV; energy change +0.93 ± 0.05 eV

* * *

From O=C(CB(O)O)C(O)B(O)O
1. C=C(OB(O)O)C(O)B(O)O; barrier 1.01 ± 0.03 eV; energy change -0.93 ± 0.03 eV  ([1,3] shift of a group)
2. O=C(CB(O)O)[OH+]/[B-](O)=C\O; barrier 3.26 ± 0.03 eV; energy change +2.73 ± 0.03 eV  ([1,3] shift of a group)
3. O=CB(O)O.O=CCB(O)O; barrier 4.10 ± 0.03 eV; energy change +0.50 ± 0.03 eV

* * *

From C=C1C=C(C)COO1
1. CC1=CC(=O)COC1; barrier 0.98 ± 0.09 eV; energy change -2.85 ± 0.01 eV  ([1,3] shift of a group)
2. C/C(=C/O)C1CC1=O; barrier 1.96 ± 0.09 eV; energy change -1.47 ± 0.01 eV

* * *

From NC1(CS)CN1
1. [CH2-]/[NH+]=C(/N)CS; barrier 1.88 ± 0.02 eV; energy change +1.12 ± 0.02 eV  (ring opening)
2. [CH2-]/[NH+]=C(\N)CS; barrier 2.30 ± 0.02 eV; energy change +0.98 ± 0.02 eV  (ring opening)
3. N=C(CN)CS; barrier 2.55 ± 0.02 eV; energy change -0.59 ± 0.02 eV
4. C/N=C(/N)CS; barrier 2.92 ± 0.02 eV; energy change -0.66 ± 0.02 eV
5. CS.NC1=NC1; barrier 4.13 ± 0.02 eV; energy change +1.11 ± 0.02 eV  (loss of methanethiol)